Lowest calculated barriers found (gas phase, no zero-point energy; products apart; closed-shell steps only)

CO[C@H]1CO[C@]1(C)[C@H](C)F

| product | barrier (kJ/mol) | reaction energy (kJ/mol) |
|---|---|---|
| C=C[C@@]1(C)OC[C@@H]1OC.F | 249 ± 3 | 69 ± 3 |
| C=C([C@H](C)F)[C@H](CO)OC | 263 ± 3 | -17 ± 3 |
| C=O.CO/C=C(\C)C(C)F | 271 ± 9 | 53 ± 3 |
| C=COC.CC(=O)C(C)F | 282 ± 3 | 7 ± 3 |
| CO/C(CO)=C(\C)C(C)F | 384 ± 3 | -20 ± 3 |


ClC1CC12OCO2

| product | barrier (kJ/mol) | reaction energy (kJ/mol) |
|---|---|---|
| C=O.O=C1CC1Cl | 183 ± 2 | 33 ± 2 |
| C1=CC12OCO2.Cl | 314 ± 2 | 114 ± 2 |